Calculated relative energies of isomers, kcal/mol (electronic energies, gas phase; best shapes found; ±0.6 kcal/mol)

C=C1NBC=CC1=O < C=C1[NH+]=CBC=C1[O-] < BC1C=NC(=C)C1=O < C=C1C(=O)C2[BH-]3C2[NH+]31 < CC1=N[C@@H]2B[C@@H]2C1=O
0.0, 42.4, 50.3, 55.9, 56.2